Calculated relative energies of isomers, kcal/mol (electronic energies, gas phase; best shapes found; machine-learned potential, ±0.6 kcal/mol)

isomer,energy
CO[C@H]1CSSC[C@@]1(C)O,0.0
CO[C@H]1CSS[C@@]1(C)CO,7.9
COC(CSSC)C(C)=O,10.8
COCCSSCC(C)=O,11.2
C=C(OC)C(C)(O)CSS,16.6
CO[C@@H](CS)[C@](C)(O)C=S,24.2

isomer,energy
CC(=O)Cc1cc(C(C)=O)no1,0.0
C=C(O)Cc1cc(C(C)=O)no1,10.7
CC(=O)C1=NO[C@H]2[C@H](C(C)=O)[C@@H]12,25.4

isomer,energy
CCC/C(C)=P\N,0.0
CCCC1CP1N,3.3
C=C(CCC)PN,5.0
CCCC1(C)NP1,13.0

isomer,energy
NC1=CC(F)=NC1,0.0
N=C1CN=C(F)C1,4.4
C/C(F)=N\CC#N,7.0
C/N=C(/F)CC#N,9.6
N=C1CN2[C@H](F)[C@@H]12,51.1

isomer,energy
CC1C=NC/C1=N\O,0.0
C=C1CNC/C1=N\O,9.9
C=NC/C(C)=C\N=O,35.4
C=NCC(C)=C=NO,39.4
C=NCN(O)C#CC,58.3

isomer,energy
C=C[SiH](C)C(C)=N,0.0
CC(=N)[SiH]1CCC1,4.4
C=C(N)[SiH]1CCC1,4.9
CCC[SiH]1N=C1C,7.1

isomer,energy
C=C(C)c1cc(S(C)(=O)=O)no1,0.0
CC1=C2ON=C(S(C)(=O)=O)C2C1,45.6
C=C(C)c1cc(S(=C)(=O)O)no1,48.4

isomer,energy
C=CCc1cc(C(C)C)on1,0.0
C=CC1N/C1=C\C(=O)C(C)C,17.9
C=CCC1=CC(=C(C)C)[OH+][N-]1,71.3

isomer,energy
C#CC(=O)C=C=N,0.0
C#Cc1ccno1,2.4
C1=C=CON=CC=1,72.0

isomer,energy
CC(=O)Nc1cc(N)no1,0.0
CC(=O)/N=C1/CC(N)=NO1,15.4
CC(=O)Nc1cc(=N)[nH]o1,19.1
C=C(O)Nc1cc(N)no1,24.1
CC(=O)/[NH+]=C1\CC([NH-])=NO1,45.5